[R]C1CO1 with hydrogen chloride: calculated barriers against R (electronic energies, gas phase; relative to separate molecules; lowest routes found; ±0.6 kcal/mol)

R = aminomethyl: Cl.NCC1CO1 → COC(Cl)CN

R,barrier / kcal/mol,reaction energy / kcal/mol
mercapto,45,-21
cyclobutyl,47,-24
benzyl,48,-24
tert-butyl,48,-24
aminomethyl,50,-25